Isomers, calculated energies in kcal/mol (electronic energies, gas phase; best shapes found; from a machine-learned potential, ±0.6 kcal/mol)

O=C1N=C2C=C2C(=O)O1 < O=C1C=C=C=NC(=O)O1 < O=C=[N+]=C1C=C1C(=O)[O-]
0.0, 4.2, 4.6

---

C=C(S)/C(Br)=C/C < CC=C=C(S)CBr < CCC1=C(CBr)S1
0.0, 12.4, 24.9

---

C/C=C/CC1(C=S)CCCC1 < C=C(C)CC1(C=S)CCCC1 < C=CCCSC=C1CCCC1 < C=CCCC1(C=S)CCCC1 < S=CC1(CC2CC2)CCCC1
0.0, 0.2, 2.3, 2.4, 7.8

---

CC(=N)/C=[N+](/C)[O-] < CN=C=CN(C)O < CN(O)/C=C1/CN1 < CN(O)[C]C1CN1
0.0, 28.6, 39.6, 47.3

---

C[C@]12NN[C@H](CCO1)S2 < CC1(NN)OCC=CS1 < C/C(=N\N)OCCC=S < C/C(=N\N)S/C=C\CO
0.0, 11.5, 16.3, 16.8

---

CC(C)C(=S)C=O < C[C@H]1CC(=O)[C@@H]1S < C/C=C(/S)CC=O < C[C@H]1C[C@@]1(S)C=O < C[C@H]1C[C@H](O)C1=S
0.0, 1.7, 4.0, 7.7, 12.1

---

O[C@@]1(Cl)[C@@H](Cl)[C@H]2CN1S2 < ON1CC(S)C(Cl)=C1Cl < ON1C=C[C@H](Cl)[C@]1(S)Cl < ON1C[C@H]2S[C@]1(Cl)[C@H]2Cl < ON(CC=S)/C(Cl)=C/Cl
0.0, 15.5, 17.9, 19.3, 36.5

---

CC1=CCB(O)CC1 < CC1(O)C=CBCC1 < CC1=[O+][B-]2(CC1)CC2 < C/C=B/CCC(C)=O < C[C@]1(O)CCB2C[C@H]21
0.0, 47.5, 51.5, 72.6, 77.1

---

O=C1C=C(C=S)S1 < O=C1C=C=CSS1 < O=C=CC#CSS < OC1=C=C=CSS1
0.0, 11.8, 19.8, 48.1

---

C=C1[C@H](C)CS[C@H]1S < C=C(C=S)C(C)CS < C/C(=C/S)C(C)C=S
0.0, 12.3, 14.5